Calculated reactions (electronic energies, gas phase; from a machine-learned potential, ±2 kJ/mol)

Reactions of C=C(O)CC(N)=O
  C=C(N)O.C=C=O   barrier 189 kJ/mol
  C=C(O)CC(=N)O   barrier 202 kJ/mol
  NC1(O)CC(=O)C1   barrier 208 kJ/mol
  C=C(C)O.N=C=O   barrier 213 kJ/mol
  C=C1CC(=O)O1.N   barrier 224 kJ/mol
  CC(=O)CC(N)=O   barrier 248 kJ/mol
  C=C(O)/C=C(\N)O   barrier 274 kJ/mol
  C/C(O)=C\C(N)=O   barrier 323 kJ/mol
  C=C=CC(N)=O.O   barrier 342 kJ/mol
  NC1CC(=O)CO1   barrier 397 kJ/mol